Calculated relative energies of isomers, kcal/mol (gas phase, electronic energies; best shapes found; machine-learned potential, ±0.7 kcal/mol)

isomer,energy
NC(=O)CC(O)(O)C(=O)O,0.0
N=C(O)CC(O)(O)C(=O)O,15.1
N=C1CC(O)(O)C(O)(O)O1,21.0
NC1=CC(O)(O)C(O)(O)O1,30.1